Easiest reactions found, calculated (gas phase, no zero-point energy; relative to separate molecules; closed-shell steps only; machine-learned potential)

Start: C=C1C(C)N1C.NCC1C=NO1

| product | barrier (kcal/mol) | reaction energy (kcal/mol) | kind |
|---|---|---|---|
| C[C@H]1N(C)[C@@]1(C)NC[C@H]1C=NO1 | 51 ± 1 | -29 ± 1 | addition |


Start: [BH3-]O/C(CCCO)=N\[N+]#N

| product | barrier (kcal/mol) | reaction energy (kcal/mol) | kind |
|---|---|---|---|
| BO/C(CCCO)=N\[NH+]=[N-] | 21 ± 1 | 7 ± 1 | [1,5] hydrogen shift |
| OCCCC1=N[NH+]=N[BH2-]O1 | 21 ± 1 | -31 ± 1 |  |


Start: C/N=N/CN.N=CC#CC=O

| product | barrier (kcal/mol) | reaction energy (kcal/mol) | kind |
|---|---|---|---|
| CN(/N=C/N)C(O)C#CC=N | 27 ± 1 | -24 ± 1 | addition |
| CN(/N=C/N)C(N)C#CC=O | 29 ± 1 | -25 ± 1 | addition |


Start: CN1COC(N)C=C=C1O

| product | barrier (kcal/mol) | reaction energy (kcal/mol) | kind |
|---|---|---|---|
| CN1COC(N)C=CC1=O | 18 ± 1 | -47 ± 1 | [1,3] hydrogen shift |
| CN1CO[C@H]2C=[C-][C@]1(O)[NH2+]2 | 26 ± 1 | 25 ± 1 | ring closure (ring of 5) |
| CN(C=O)/C(O)=C\CC=N | 34 ± 1 | -37 ± 1 |  |
| CN(CO)C(O)=C=C=CN | 71 ± 2 | 7 ± 1 |  |
| CN1CO[C@H]2N[C@H]2C=C1O | 75 ± 1 | -12 ± 1 |  |